Computed reactions, easiest found (gas phase, no zero-point energy; products apart; closed-shell steps only; from a machine-learned potential)

reaction, barrier, reaction energy (kJ/mol)
CN(C)/C=C/B(O)O -> C[N+](C)=CCB([O-])O | 234 ± 2 | 102 ± 2
CN(C)/C=C/B(O)O -> C=CN(C)C.O=BO | 247 ± 2 | 136 ± 2
CN(C)/C=C/B(O)O -> C[NH+](C)C=C=[B-](O)O | 295 ± 2 | 250 ± 2
CN(C)/C=C/B(O)O -> CN(C)CC1OB1O | 346 ± 2 | 191 ± 2
CN(C)/C=C/B(O)O -> C=[N+](C)CC=[B-](O)O | 375 ± 2 | 236 ± 2
CN(C)/C=C/B(O)O -> CN(C)/C=C/OBO | 638 ± 9 | 118 ± 2